Loss of methanol: 10 computed examples (gas phase, electronic energies; closed-shell steps only; from a machine-learned potential)

(barrier; kcal/mol)
COC1(Br)CCCC1=N → CO.N=C1CCC=C1Br: 73.8 ± 0.6
COC(C)(Cl)C(F)=S → C=C(Cl)C(F)=S.CO: 73.5 ± 0.6
C=CS[C@@H](OC)[C@H](N)CC → C=CS/C=C(/N)CC.CO: 74.2 ± 0.7
CC(=[SH+])CO → CC#[S+].CO: 80.8 ± 0.4
CO[C@@]1(C)NC[C@H](C)CO1 → CC1=NCC(C)CO1.CO: 45.1 ± 0.7
CO[C@@]1(C)C[C@H]2O[C@]21N → C=C1C[C@H]2O[C@@]12N.CO: 71.3 ± 0.6
C/N=C(\C)C(O)(O)OC → C/N=C(\C)C(=O)O.CO: 38.1 ± 0.6
COCC[S-] → C=C[S-].CO: 66.7 ± 0.3
CO/C(S)=C\C1CC1 → CO.S=C=CC1CC1: 38.7 ± 0.6
CN[C@@H](OC)S[C@H](C)N → C/N=C\SC(C)N.CO: 56.6 ± 0.6